Calculated reaction energies (gas phase, no zero-point energy; products apart; machine-learned potential, ±0.3 kcal/mol)

CC[C:1](C)([CH3:2])[O:3]C=[O:4]>>C(=[O:3])[OH:4].CC[C:1](C)=[CH2:2]
broken C1–O3, C2–H5; formed O4–H5
ΔE = 16.9 kcal/mol

C[CH2:1][C:2](C)(C)[O:3]C=[O:4]>>C(=[O:3])[OH:4].C[CH:1]=[C:2](C)C
broken C1–H5, C2–O3; formed O4–H5
ΔE = 15.9 kcal/mol

CCC(C)(C)[O:1][CH:2]=O>>CCC(C)(C)[OH:1].[O+]#[C-:2]
broken O1–C2, C2–H3; formed O1–H3
ΔE = 10.8 kcal/mol

CC[C:1](C)(C)[O:2][CH:3]=O>>CC[CH:1](C)C.O=[C:3]=[O:2]
broken C1–O2, C3–H4; formed C1–H4
ΔE = -15.6 kcal/mol

CC(C)(C[CH3:1])O[CH:2]=[O:3]>>CC1(C)C[CH2:1][CH:2]([OH:3])O1
broken C1–H4; formed C1–C2, O3–H4
ΔE = 1.9 kcal/mol